Computed reactions, easiest found (electronic energies, gas phase; products apart, ions in contact; ±0.02 eV)

Start: CCC(Br)NC(C)=O

| product | reaction energy (eV) | barrier (eV) |
|---|---|---|
| CC/C=[NH+]/C(C)=O.[Br-] | 0.75 | 1.22 |
| CCC(Br)/N=C(\C)O | 0.54 | 1.97 |
| C/C=C\Br.CC(=N)O | 1.43 | 2.90 |
| C/C=C/Br.CC(=N)O | 1.46 | 3.02 |
| C.CCC(Br)N=C=O | 0.77 | 3.76 |